Isomers by computed energy, eV (electronic energies, gas phase; best shapes found)

isomer,energy
Cc1nc(=O)os1,0.00
C=C1NC(=O)OS1,0.42 ± 0.02
O=C1N=CCSO1,0.96 ± 0.02

isomer,energy
CCCC(=O)OC,0.00
C=CCC(O)OC,1.22 ± 0.01
COC1(O)CCC1,1.30 ± 0.01
COC(O)C1CC1,1.56 ± 0.01

isomer,energy
CC1=NSC(S)C=C1,0.00
CC1=CC=CSN1S,0.67 ± 0.02
CC12CC=CSN1S2,0.85 ± 0.02
C=C1C=CCSN1S,0.99 ± 0.02
CC1=CCC=[S+]N1[S-],1.89 ± 0.09

isomer,energy
C=NC(=O)NC,0.00
C=N/C(O)=N\C,0.76 ± 0.02
CN1C(=O)N1C,2.15 ± 0.02

isomer,energy
CC(C)(O)C1(CC#N)CS1,0.00
CC(C)(O)/C(=C\C#N)CS,0.11 ± 0.03
CC1(C)OC1(CS)CC#N,0.46 ± 0.03
CC(C)(O)C1(C=C=N)CS1,1.12 ± 0.03
CC1(C)OC1(C=C=N)CS,1.61 ± 0.03
C[C@]1(O)C[C@]1(C=C=N)CS,1.62 ± 0.03

isomer,energy
C=CCC(=C=NC)C(C)CC,0.00
C=CC/C(=C1\CN1)C(C)CC,0.54 ± 0.03
C=CC[C@]1([C@H](C)CC)[C@@H]2CN21,0.93 ± 0.03

isomer,energy
CB/C(=C/N)ON,0.00
CBC(C=N)ON,0.48 ± 0.02
C[BH2-]C(C#[NH+])ON,2.12 ± 0.02

isomer,energy
C/C=N/N(C)/C=N/C,0.00
C=CNN(C)/C=N/C,0.28 ± 0.03
C=NC1N(C)N1CC,0.94 ± 0.02

isomer,energy
CC(C)(P)C=C=N,0.00
CC(C)=C=C(N)P,0.21 ± 0.02
CC(C)(P)C#CN,0.51 ± 0.02
CC1(C)PC1[C]N,0.89 ± 0.02

isomer,energy
CC(C)/C=C1/CCOP(C)C1,0.00
C=C1CCOP(C)C1C(C)C,0.22 ± 0.03
C=C/C(=C/C(C)C)CP(C)O,0.33 ± 0.03
CPC/C(=C\C(C)C)CC=O,1.00 ± 0.03
C=C(C=C(C)C)CCOPC,1.06 ± 0.03
C=POCCC(=C)CC(C)C,1.14 ± 0.03